Calculated relative energies of isomers, kcal/mol (electronic energies, gas phase; best shapes found)

isomer,energy
CCCOC1C=C[SiH2]O1,0.0
CCCO[SiH2]/C=C\C=O,5.6 ± 0.6
CCCOC(=O)/C=C\[SiH3],17.3 ± 0.6
CCCO/C(O)=C/C=[SiH2],60.3 ± 0.6
CCCOC(O)=C=C[SiH3],60.7 ± 0.6
CCCOC1=CC([SiH3])O1,61.7 ± 0.7

isomer,energy
C#C/C(C)=C\O[SiH2]C,0.0
C[SiH2]C(C)=C=CC=O,8.9 ± 0.6
C#CC(C)(C=O)[SiH2]C,16.9 ± 0.6

isomer,energy
O=C(/C=C\c1ccco1)OCCF,0.0
FCCOC1=CC=C2OC=CC2O1,34.3 ± 0.9
O=C(OCCF)[C@H]1C=C2C=C[C@H]1O2,78.1 ± 0.9

isomer,energy
OC(F)C1=NCC[SiH2]1,0.0
O[SiH2]CCN=C=CF,9.3 ± 0.6
[O-][N+]1=C(CF)[SiH2]CC1,35.5 ± 0.6
ON1CC[SiH2]/C1=C\F,46.1 ± 0.6

isomer,energy
COC1COC(=O)C1,0.0
CO/C=C\C(=O)OC,15.4 ± 0.3
COC(=CC=O)OC,26.7 ± 0.3
CO/C(O)=C/C1CO1,40.6 ± 0.3

isomer,energy
CC1(C)OC2CCCN2O1,0.0
C=C(C)ON(C=O)CCC,11.1 ± 0.7
C=C(C)ON1CCCC1O,14.2 ± 0.7
C=C(C)ONCCCC=O,23.7 ± 0.7